Computed reactions and their energies (electronic energies, gas phase; relative to separate molecules; products apart, ions in contact; closed-shell steps only)

Reactions of C/C(N)=N\C1(C#N)CO1

| product | reaction energy (kJ/mol) |
|---|---|
| CC1(N)N=C(C#N)CO1 | -76 ± 3 |
| CC(=N)NC1(C#N)CO1 | +15 ± 3 |
| C/C(N)=N\C1(C#N)[CH-][OH+]1 | +265 ± 3 |
| [CH]OC(C#N)/N=C(\C)N | +219 ± 3 |
| C.N#CC1(N=C=N)CO1 | +111 ± 3 |

---

Reactions of C=C1OC1=C.N#N

| product | reaction energy (kJ/mol) |
|---|---|
| C=C1O/C1=C\N=N | +244 ± 2 |

---

Reactions of CSC1=C2OC21.ON1C/C1=C\S

| product | reaction energy (kJ/mol) |
|---|---|
| CSC1=COC1S/C=C1\CN1O | -328 ± 4 |

---

Reactions of C[C@]12N[C@@]1(N)O2

| product | reaction energy (kJ/mol) |
|---|---|
| CC(=O)C(=N)N | -344 ± 2 |
| CC(=N)C(N)=O | -377 ± 2 |

---

Reactions of CNC(=S)COC

| product | reaction energy (kJ/mol) |
|---|---|
| C/N=C(/S)COC | +76 ± 2 |
| C[NH2+]/C([S-])=C/OC | +165 ± 2 |
| CNC1(S)COC1 | +108 ± 2 |

---

Reactions of C[C@@H]1O[C@](C)(CO)O1

| product | reaction energy (kJ/mol) |
|---|---|
| CC(=O)CO.CC=O | -14 ± 1 |

---

Reactions of BrC1=CCCO1

| product | reaction energy (kJ/mol) |
|---|---|
| O=C(Br)C1CC1 | -37 ± 2 |
| BrC1=[O+][CH-]CC1 | +187 ± 9 |
| BrC1CC=CO1 | -21 ± 2 |

---

Reactions of CCC(=O)OCC(=[NH2+])O

| product | reaction energy (kJ/mol) |
|---|---|
| CC[C@]12[NH2+][C@](O)(CO1)O2 | +173 ± 3 |
| CC/C(O)=[O+]/CC(=N)O | +92 ± 3 |
| CCC(=O)OC/[NH+]=C\O | +2 ± 3 |

---

Reactions of C[SiH2]CNC(N)(Cl)CO

| product | reaction energy (kJ/mol) |
|---|---|
| C[SiH2]CNC(=[NH2+])CO.[Cl-] | -34 ± 3 |
| CNC(Cl)(CO)N[SiH2]C | -58 ± 3 |
| C[SiH](C)NC(N)(Cl)CO | -128 ± 3 |

---

Reactions of C#CC1=NC(N)NNC1

| product | reaction energy (kJ/mol) |
|---|---|
| C#CC1=NC([NH3+])[N-]NC1 | +209 ± 3 |
| C#CC(=C/NN)/N=C\N | +15 ± 3 |
| C#C/C(CNN)=N/C=N | +66 ± 3 |
| C#CC(=N)CNNC=N | +20 ± 3 |
| C#CC1=NC=NNC1.N | +22 ± 3 |
| C#CC(=C)/N=C(/N)NN | +12 ± 3 |
| C=C=C1CN=[NH+]C(N)[N-]1 | +154 ± 9 |
| NC=C=C1CNNC=N1 | -29 ± 3 |

---

Reactions of CC1=C(F)BSC1

| product | reaction energy (kJ/mol) |
|---|---|
| CC1C=[S+][BH-]=C1F | +176 ± 2 |
| CC1=C(F)[BH2-][S+]=C1 | +95 ± 2 |
| C/C(F)=C1/BSC1 | +79 ± 2 |

---

Reactions of CC(C)(C)[Cl+][SiH2][Si](C)(C)C

| product | reaction energy (kJ/mol) |
|---|---|
| CC(C)C[Cl+][SiH2][Si](C)(C)C | +34 ± 3 |
| C[SiH](C)C[SiH2][Cl+]C(C)(C)C | +4 ± 3 |